Calculated barriers (gas phase, no zero-point energy; closed-shell steps only; machine-learned potential)

C#C[C@:1]1(Cl)[C@@H](N)C[C@:2]1(C)[OH:3]>>C#C[C@H:1](Cl)[C@@H](N)C[C:2](C)=[O:3]
broken C1-C2, O3-H4; formed C1-H4
Ea = 239 ± 9 kJ/mol

C#C[C@@]1(Cl)[C@@](C)(O)[CH2:3][C@@H:1]1[NH2:2]>>C#CC(Cl)(C(C)(O)[CH3:3])[CH:1]=[NH:2]
broken C1-C3, N2-H4; formed C3-H4
Ea = 387 ± 3 kJ/mol